Computed reactions, easiest found (gas phase, no zero-point energy; products apart; ±0.7 kcal/mol)

From CO/C(C)=C(/C)NC(=O)F

| product | barrier (kcal/mol) | reaction energy (kcal/mol) |
|---|---|---|
| CO/C(C)=C(/C)N=C=O.F | 46.6 | +15.9 |
| CO/C(C)=C(C)\N=C(\O)F | 56.7 | +21.3 |
| C/C(=N\C(=O)F)C(C)(C)O | 68.1 | -9.0 |
| C=C=C(C)OC.N=C(O)F | 76.0 | +51.4 |
| COC(C)/C(C)=N/C(=O)F | 84.6 | +5.6 |